Computed reactant, transition state and product (electronic energies, gas phase; ±3 kJ/mol)

C=COC(C)O/N=C(/C)F → C=CO/N=C(/C)F.CC=O (loss of acetaldehyde)

20
reactant, positions in Å
C -0.7 2.6 -1.6
C -0.2 1.4 -1.5
O -1.0 0.3 -1.4
C -0.4 -0.9 -1.0
C -1.3 -2.0 -1.6
O -0.4 -1.1 0.4
N 0.7 -0.3 0.9
C 0.7 -0.3 2.1
C 1.7 0.5 2.9
F -0.2 -1.0 2.9
H -0.0 3.4 -1.7
H -1.8 2.8 -1.7
H 0.8 1.2 -1.4
H 0.6 -0.9 -1.4
H -2.3 -1.9 -1.1
H -1.4 -2.0 -2.6
H -0.9 -3.0 -1.3
H 1.2 1.2 3.6
H 2.3 1.0 2.3
H 2.3 -0.2 3.5

20
transition state, 209 kJ/mol above the reactant
C -1.1 1.2 -2.6
C 0.2 1.4 -2.2
O 0.6 1.1 -1.0
C 0.2 -1.0 -0.6
C -0.6 -1.4 -1.7
O -0.3 -0.8 0.6
N 0.7 -0.5 1.5
C 0.1 -0.1 2.6
C 0.9 0.3 3.8
F -1.2 -0.1 2.8
H -1.4 1.5 -3.6
H -1.9 1.3 -1.8
H 1.0 1.6 -3.0
H 1.3 -1.0 -0.7
H -1.6 -1.7 -1.4
H -0.9 -0.2 -2.3
H -0.1 -1.9 -2.5
H 0.7 1.3 4.1
H 2.0 0.2 3.5
H 0.8 -0.4 4.6

20
product, 35 kJ/mol relative to the reactant
C -1.5 1.6 -1.1
C -0.1 2.0 -0.8
O 0.3 2.4 0.3
C 0.4 -1.9 -1.2
C -0.3 -2.4 -2.2
O -0.2 -1.3 -0.1
N 0.8 -0.9 0.8
C 0.3 -0.2 1.8
C 1.1 0.4 2.8
F -1.0 -0.0 1.9
H -1.8 2.3 -1.9
H -2.1 1.7 -0.2
H 0.7 1.9 -1.6
H 1.5 -2.0 -1.1
H -1.4 -2.3 -2.1
H -1.5 0.6 -1.4
H 0.2 -2.9 -3.0
H 1.0 1.5 2.8
H 2.2 0.2 2.7
H 0.8 0.1 3.8

Changing bonds at start, saddle and product (Å; atoms numbered as listed): O3–C4 1.40, 2.17, 4.58; C5–H16 1.09, 1.30, 3.29; C1–H16 4.73, 1.51, 1.09